Isomers by computed energy, kcal/mol (gas phase, no zero-point energy; best shapes found; from a machine-learned potential, ±0.5 kcal/mol)

| isomer | energy |
|---|---|
| CC/N=C/C=C=O | 0.0 |
| CCNC=C=C=O | 6.6 |
| C/C=[NH+]/C=C=C[O-] | 53.1 |